Computed reactions, easiest found (gas phase, no zero-point energy; reactants and products apart)

# CS(=O)(=O)Cl.NO
→ CS(=O)(=O)NO.Cl: reaction energy -20 ± 2 kJ/mol   activation energy 103 ± 2 kJ/mol
→ CS(=O)(O)(Cl)NO: reaction energy 154 ± 2 kJ/mol   activation energy 205 ± 2 kJ/mol
→ CS(=O)(O)(Cl)ON: reaction energy 148 ± 2 kJ/mol   activation energy 217 ± 2 kJ/mol
# C=CC(=C)C.O=CCS(=O)(=O)Cl
→ CC1=CCC(CS(=O)(=O)Cl)OC1: reaction energy -123 ± 4 kJ/mol   activation energy 93 ± 4 kJ/mol
→ C=CC(=C)CC(O)CS(=O)(=O)Cl: reaction energy -83 ± 4 kJ/mol   activation energy 125 ± 4 kJ/mol
→ C=C=C(C)CC(O)CS(=O)(=O)Cl: reaction energy -25 ± 4 kJ/mol   activation energy 154 ± 4 kJ/mol
→ C=C(C)C(Cl)CS(=O)(=O)CC=O: reaction energy -79 ± 4 kJ/mol   activation energy 220 ± 4 kJ/mol
→ C=C(C)C(CC=O)OS(=C)(=O)Cl: reaction energy 114 ± 4 kJ/mol   activation energy 227 ± 4 kJ/mol
→ C=C(C)C1COS1(=O)(Cl)CC=O: reaction energy 98 ± 4 kJ/mol   activation energy 258 ± 9 kJ/mol